Easiest reactions found, calculated (electronic energies, gas phase; reactants and products apart; closed-shell steps only; machine-learned potential)

# CC[C@H]1C[C@H](C)CC=N1
- C=C.CC1CC=NCC1: Ea = 59.5 ± 0.6 kcal/mol, reaction energy 27.4 ± 0.6 kcal/mol
- C/C=C\CC(C)CC=N: Ea = 69.1 ± 0.7 kcal/mol, reaction energy 16.9 ± 0.7 kcal/mol
- CC.CC1C=CN=CC1: Ea = 75.8 ± 0.7 kcal/mol, reaction energy 21.8 ± 0.6 kcal/mol
- CC[C@H]1C[C@H](C)C[C]N1: Ea = 80.5 ± 0.6 kcal/mol, reaction energy 35.0 ± 0.6 kcal/mol
- CC/C=N/C=C\C(C)C: Ea = 107.3 ± 0.6 kcal/mol, reaction energy 15.9 ± 0.6 kcal/mol

# C=C(C)C(=O)C(C)([SiH3])OC
- C=C(C)C(=[OH+])C(C)([SiH2-])OC: Ea = 53.1 ± 0.7 kcal/mol, reaction energy 41.2 ± 0.7 kcal/mol
- COC1(C)[SiH2]C(C)(C)C1=O: Ea = 55.9 ± 0.7 kcal/mol, reaction energy -3.7 ± 0.7 kcal/mol
- C=C(C)/C(O)=C(\C)[SiH3].C=O: Ea = 56.4 ± 0.7 kcal/mol, reaction energy 16.1 ± 0.7 kcal/mol
- C=C(C)/C(O)=C(/C)[SiH3].C=O: Ea = 59.0 ± 0.7 kcal/mol, reaction energy 15.8 ± 0.7 kcal/mol

# O=C1C(F)=C[C@H]2C(=O)[C@@H]12
- O=C1C=C2C=CC1(F)O2: Ea = 73.6 ± 2.2 kcal/mol, reaction energy 45.5 ± 0.6 kcal/mol

# CC=C=C1CC1O
- CCC#CCC=O: Ea = 29.4 ± 0.3 kcal/mol, reaction energy -28.2 ± 0.3 kcal/mol
- C=C(C=O)/C=C\C: Ea = 34.6 ± 2.0 kcal/mol, reaction energy -42.6 ± 0.3 kcal/mol
- CC=C=CCC=O: Ea = 46.0 ± 0.4 kcal/mol, reaction energy -27.2 ± 0.3 kcal/mol
- C=CC#CCCO: Ea = 56.2 ± 0.5 kcal/mol, reaction energy -19.1 ± 0.3 kcal/mol
- CC=C=C(C)C=O: Ea = 71.8 ± 0.3 kcal/mol, reaction energy -34.7 ± 0.3 kcal/mol

# C1=COCCO1.CC(O)=C=S
- CC(=O)C(=S)C1COCCO1: Ea = 29.4 ± 0.8 kcal/mol, reaction energy -40.7 ± 0.8 kcal/mol
- CC(=C=S)OC1COCCO1: Ea = 41.4 ± 0.8 kcal/mol, reaction energy -17.4 ± 0.8 kcal/mol

# CN(C)/C=C/C(Cl)C=O
- CN(C)C(Cl)/C=C\C=O: Ea = 18.6 ± 0.7 kcal/mol, reaction energy -1.0 ± 0.6 kcal/mol
- CN(C)/C=C/C(Cl)=C\O: Ea = 71.0 ± 0.6 kcal/mol, reaction energy 3.8 ± 0.6 kcal/mol
- C#CN(C)C.O/C=C\Cl: Ea = 80.5 ± 0.7 kcal/mol, reaction energy 48.9 ± 0.6 kcal/mol

# N=C1COC(O)O1
- NC(=O)COC=O: Ea = 42.0 ± 0.5 kcal/mol, reaction energy -19.4 ± 0.5 kcal/mol
- N=C(CO)OC=O: Ea = 44.7 ± 0.5 kcal/mol, reaction energy 1.2 ± 0.5 kcal/mol
- N=C(O)COC=O: Ea = 49.1 ± 0.5 kcal/mol, reaction energy -7.7 ± 0.5 kcal/mol
- O=C1CN1.O=CO: Ea = 53.6 ± 0.5 kcal/mol, reaction energy 30.1 ± 0.5 kcal/mol
- C=O.O=CO.[C-]#[NH+]: Ea = 64.7 ± 0.5 kcal/mol, reaction energy 43.1 ± 0.5 kcal/mol
- N#CCOC(O)O: Ea = 69.4 ± 0.5 kcal/mol, reaction energy 5.8 ± 0.5 kcal/mol

# C#CCC(C=O)/C=C\N
- C#CC[C@H]1C=CN[C@@H]1O: Ea = 38.1 ± 0.6 kcal/mol, reaction energy -4.1 ± 0.6 kcal/mol
- C=C=CC(N)/C=C/C=O: Ea = 41.5 ± 0.6 kcal/mol, reaction energy 2.6 ± 0.6 kcal/mol
- C#CC/C(=C/C=N)CO: Ea = 46.1 ± 0.7 kcal/mol, reaction energy 9.9 ± 0.6 kcal/mol
- C=C=CO/C=C/C=C\N: Ea = 52.3 ± 0.6 kcal/mol, reaction energy 18.0 ± 0.6 kcal/mol
- C#CC/C=C/C=N.C=O: Ea = 61.9 ± 0.7 kcal/mol, reaction energy 29.8 ± 0.6 kcal/mol
- C=C=C.NC=C=CC=O: Ea = 67.6 ± 0.6 kcal/mol, reaction energy 37.2 ± 0.6 kcal/mol
- C#CCC(/C=C\N)=C\O: Ea = 74.7 ± 0.7 kcal/mol, reaction energy 7.4 ± 0.6 kcal/mol
- N/C=C\C1C=C=COC1: Ea = 77.6 ± 0.6 kcal/mol, reaction energy 27.7 ± 0.6 kcal/mol
- N/C=C\[C@H]1C=C=C[C@@H]1O: Ea = 86.7 ± 0.6 kcal/mol, reaction energy 46.4 ± 2.1 kcal/mol